Computed reactions, easiest found (electronic energies, gas phase; products apart; closed-shell steps only; ±0.02 eV)

Reactions of CCC(N)(N)C[SiH2]C

| product | barrier (eV) | reaction energy (eV) | kind |
|---|---|---|---|
| CCC(=N)C[SiH2]C.N | 2.46 | 0.41 | loss of ammonia |
| CC/C(N)=C/[SiH2]C.N | 2.79 | 0.46 | loss of ammonia |
| CCC(=N)N.C[SiH2]C | 2.93 | 0.27 |  |
| C[CH-]C(N)([NH3+])C[SiH2]C | 3.20 | 3.12 | [1,3] hydrogen shift |
| CC.C[SiH2]CC(=N)N | 3.81 | 0.25 | loss of ethane |
| CC.C[SiH2]C=C(N)N | 3.93 | 0.50 | loss of ethane |
| C[SiH2]CCC(C)(N)N | 4.00 | -0.01 |  |

Reactions of C=C[C@@H](C)[C@@H](N=N)C(=C)OC

| product | barrier (eV) | reaction energy (eV) | kind |
|---|---|---|---|
| C=C(/C=N/NC/C=C\C)OC | 1.70 | -0.03 | [3,3] sigmatropic shift |
| C=CC=C.CO/C(C)=C/N=N | 2.57 | 0.64 | loss of butadiene |
| C=CC(C)/C(=N/N)C(=C)OC | 2.86 | -0.29 | [1,3] hydrogen shift |